Isomers by computed energy, kcal/mol (gas phase, electronic energies; best shapes found; machine-learned potential)

COC(=O)C(O)/C=C\[O-] < COC(=O)C([O-])CC=O < COC(=O)C(=O)CC[O-] < COC(=O)C([O-])/C=C\O
0.0, 10.5 ± 0.4, 21.4 ± 0.4, 24.6 ± 0.4

ClN1C23[C-]4[S+]2C413 < ClN1[C]C12[C]S2 < Cl[N+]12[C-]3[S+]4[C-]1C342
0.0, 0.2 ± 0.6, 35.3 ± 0.5

CC1=C(O)CN=C1 < C/N=C/C(C)=C=O < C=NC1C(C)=C1O
0.0, 13.0 ± 0.5, 55.3 ± 0.5

CCC(NS)C(C)C < CCC(C)(C)CNS < CC(C)C(C)CNS
0.0, 0.5 ± 0.6, 1.5 ± 0.6

C=C1[C@H]2CN[C@]1(C)NC2 < C=NC1(C)NCC=C1C < CN1[C@]2(C)C=CN[C@]12C < C=N[C@@]1(C)N2CC[C@]21C
0.0, 0.9 ± 0.7, 10.1 ± 0.7, 33.8 ± 0.7

CCC1(O)CCNC1 < CCC(=O)CCNC < C=NCC(C)(O)CC
0.0, 5.0 ± 0.6, 10.8 ± 0.6

C=C1NP1(C)=N < C=C1NNP1C < CP1N2NC21C < CP1NN2CC21 < C=C([NH+]=N)[P-]C < C=C=[P+](C)N[NH-]
0.0, 9.9 ± 0.4, 24.1 ± 0.4, 28.7 ± 0.4, 42.5 ± 2.0, 56.0 ± 0.4

N=C1C=NC=N1 < N#C/C=N\C=N < [C-]#[N+]C(=N)C=N < N=C1C=N[C]N1 < [CH]/N=C\N=C=N < NC1=CN=C=N1 < NC1=C=NC=N1
0.0, 7.8 ± 0.4, 21.8 ± 0.4, 39.0 ± 0.4, 49.6 ± 0.4, 55.6 ± 2.0, 56.6 ± 2.1

CCC/C(S)=C\NC < CCCC(=S)CNC < CC/C=C(\S)CNC < C=CCC(S)CNC
0.0, 0.6 ± 0.6, 2.0 ± 0.6, 6.9 ± 0.6

COB1CC(=N)CC1C < COB1CC(N)=CC1C < C=C1CB(OC)C(C)N1 < C=CB(CC(C)=N)OC < C=CB(CC(=C)N)OC < C=C/[B-](=C\C(=C)[NH3+])OC
0.0, 1.4 ± 0.6, 7.4 ± 0.7, 11.5 ± 0.6, 17.2 ± 0.6, 57.1 ± 0.6